Computed activation energies (electronic energies, gas phase; closed-shell steps only; from a machine-learned potential, ±1 kcal/mol)

From C#CC(OC(F)(F)F)c1ccccc1
  C#C/C(OC(F)(F)F)=C1/C=CC=CC1   activation energy 89.4 kcal/mol  (hydrogen shift)